Calculated reactions, lowest barriers found (electronic energies, gas phase; relative to separate molecules; machine-learned potential, ±0.8 kcal/mol)

reactant: CC(=N)CSF.CNSC(=O)O
product: CN(SC(=O)O)C(C)(N)CSF
barrier: 40.2 kcal/mol
reaction energy: -11.4 kcal/mol